Partners for C=C/C=C/CC: lowest calculated barriers found (gas phase, no zero-point energy; relative to separate molecules; closed-shell steps only; machine-learned potential)

| partner | products | barrier (kcal/mol) | reaction energy (kcal/mol) |
|---|---|---|---|
| phosphine | C/C=C\C(P)CC | 34 ± 2 | -21 ± 1 |
| trimethylphosphine | CC/C=C/C(CC)P(C)C | 73 ± 2 | -19 ± 1 |
| imidazole | CC[C@@H]1C=CC[C@H]2N=CN[C@@H]12 | 32 ± 1 | -20 ± 1 |
| hydroxylamine | C/C=C\C(CC)NO | 36 ± 1 | -17 ± 1 |
| phosphaethene | CCC1C=CCCP1 | 8 ± 1 | -44 ± 1 |
| hydrogen bromide | CCC/C=C\CBr | 23 ± 1 | -16 ± 1 |
| boron trifluoride | CCC(F)/C=C\CB(F)F | 33 ± 1 | 20 ± 1 |
| isoprene | C=C[C@@]1(C)CC=C[C@H](CC)C1 | 26 ± 1 | -37 ± 1 |
| methylborane | CBCC/C=C/CC | -4 ± 1 | -30 ± 1 |
| 2-methoxybutadiene | C=C[C@@H]1CC=C(OC)C[C@H]1CC | 26 ± 1 | -39 ± 1 |
| formonitrile oxide | CC/C=C/C1CC=NO1 | 12 ± 1 | -42 ± 1 |
| furan | CC/C=C/[C@@H]1C[C@@H]2C=C[C@H]1O2 | 26 ± 1 | -9 ± 1 |
| methylamine | C/C=C\C(CC)CN | 43 ± 2 | -21 ± 1 |